Calculated reactions, lowest barriers found (electronic energies, gas phase; products apart; machine-learned potential)

reaction, barrier, reaction energy (kcal/mol)
CCC(O)OCN(C)S>>CCC=O.CN(S)CO  45.5 ± 0.6  9.8 ± 0.6
CCC(O)OCN(C)S>>CC.CN(S)COC=O  85.0 ± 0.6  1.6 ± 0.6
N=C(O)CS/N=C(\Cl)N(N)S>>N=C(O)CS/N=C(\Cl)N([NH3+])[S-]  29.7 ± 0.8  22.0 ± 0.8
C[C@@H](/C=C/N)[C@H](C)Cl>>C=CC(C)/C=C/N.Cl  52.5 ± 0.6  22.4 ± 0.6
C[C@@H](/C=C/N)[C@H](C)Cl>>C/C=C(C)\C=C\N.Cl  54.6 ± 0.6  14.5 ± 0.6
C[C@@H](/C=C/N)[C@H](C)Cl>>C[C@@H](CC=N)[C@H](C)Cl  66.2 ± 0.6  -1.6 ± 0.6
C[C@@H](/C=C/N)[C@H](C)Cl>>C/C=C/CN.C=CCl  67.2 ± 0.6  33.1 ± 0.6
C[C@@H](/C=C/N)[C@H](C)Cl>>C[C@@H](/[C-]=C/[NH3+])[C@H](C)Cl  73.2 ± 0.6  68.6 ± 0.6
C[C@@H](/C=C/N)[C@H](C)Cl>>C[C@H]1[C@H](CN)[C@@]1(C)Cl  79.8 ± 2.1  11.8 ± 0.6
CCC(N)(C#CC(=O)Cl)SC>>C=S.CCC(N)=C=CC(=O)Cl  36.7 ± 0.8  16.4 ± 0.8
CCC(N)(C#CC(=O)Cl)SC>>C=C.CSC(N)=C=CC(=O)Cl  57.3 ± 0.8  18.8 ± 0.8
CCC(N)(C#CC(=O)Cl)SC>>CCC1(SC)NC1=C=C(O)Cl  63.9 ± 0.8  35.4 ± 0.8
CCC(N)(C#CC(=O)Cl)SC>>CS[C@]1(N)C(=C=C(O)Cl)[C@H]1C  80.6 ± 0.8  31.5 ± 0.8
CCC(N)(C#CC(=O)Cl)SC>>CC.CSC(=N)C#CC(=O)Cl  107.4 ± 0.8  15.9 ± 0.8